Computed reactions, easiest found (gas phase, electronic energies; reactants and products apart; ±3 kJ/mol)

Reactions of CN(C)[C@@H]1O[C@](C)(F)S1

| product | reaction energy (kJ/mol) | barrier (kJ/mol) | kind |
|---|---|---|---|
| CC(F)=S.CN(C)C=O | -9 | 65 | retro-[2+2] cycloaddition |
| CC(=O)F.CN(C)C=S | -56 | 76 | retro-[2+2] cycloaddition |
| C=C1OC(N(C)C)S1.F | 86 | 265 | loss of hydrogen fluoride |


Reactions of CNN(C)C=S.S/C=C1/C[SiH2]1

| product | reaction energy (kJ/mol) | barrier (kJ/mol) | kind |
|---|---|---|---|
| CN[N+]1(C)CS/C(=C/[S-])C[SiH2]1 | -103 | 130 |  |
| CNN(C)CSC1(C=S)C[SiH2]1 | -62 | 135 | addition |


Reactions of C[C@@H]1O[C@@]2(F)[C@@H](Cl)C[C@@H]12

| product | reaction energy (kJ/mol) | barrier (kJ/mol) | kind |
|---|---|---|---|
| C/C=C/CC(Cl)C(=O)F | -118 | 166 |  |
| CC=O.FC1=CCC1Cl | 76 | 298 | retro-[2+2] cycloaddition |
| C/C=C1/C[C@H](Cl)[C@@]1(O)F | -42 | 479 |  |